Lowest calculated barriers found (electronic energies, gas phase; products apart; closed-shell steps only; machine-learned potential)

**C=CCCc1cccc(C)c1**

| product | barrier (kcal/mol) | reaction energy (kcal/mol) |
|---|---|---|
| CC1=CC2=CCCCC2C=C1 | 71.4 ± 0.4 | +6.7 ± 0.5 |
| Cc1ccc2c(c1)CCCC2 | 75.1 ± 2.0 | -22.3 ± 0.5 |

* * *

**O=C(O)Cc1cccc(OO)c1**

| product | barrier (kcal/mol) | reaction energy (kcal/mol) |
|---|---|---|
| Cc1cccc(OO)c1.O=C=O | 74.2 ± 0.5 | -6.2 ± 0.5 |

* * *

**OCCc1cccc(CO)c1**

| product | barrier (kcal/mol) | reaction energy (kcal/mol) |
|---|---|---|
| C=C1C=C(CO)C=CC1.C=O | 61.6 ± 0.5 | +50.3 ± 0.5 |
| C=O.Cc1cccc(CO)c1 | 92.5 ± 0.5 | +19.4 ± 0.4 |